Loss of hydrogen bromide, calculated reaction energy and barrier (gas phase, electronic energies; products apart; closed-shell steps only; from a machine-learned potential)

reaction energy, barrier in kcal/mol
CCC#C[C@]1(O)C[C@@H](Br)S1 → Br.CCC#CC1(O)C=CS1: +25 ± 1, 45 ± 1
C[C@@]1(Br)[C@@H](Br)N[C@H]1N → Br.C[C@@]1(Br)C=N[C@H]1N: +20 ± 1, 19 ± 1
C=C(C)CC(C)(C)Br → Br.C=C(C)CC(=C)C: +21 ± 1, 46 ± 1
C[C@@]1(Br)[C@@H](Br)N[C@H]1N → Br.CC1=C(N)NC1Br: +21 ± 1, 57 ± 1
C=C1[C@H](O)C[C@@]1(C)Br → Br.C=C1CC(O)C1=C: +23 ± 1, 47 ± 1
C=C1[C@H](O)C[C@@]1(C)Br → Br.C=C1C(C)=CC1O: +21 ± 1, 50 ± 1
C=C(O)C(N)(S)Br → Br.CC(=O)C(N)=S: -13 ± 1, 38 ± 1
CCCC(C=O)CBr → Br.C=C(C=O)CCC: +15 ± 1, 56 ± 1
CCC[C@](C)(Br)O[C@H](C)OC → Br.CC/C=C(/C)OC(C)OC: +23 ± 1, 31 ± 1
C=C(O)C(N)(S)Br → Br.C=C(O)C(N)=S: -4 ± 1, 12 ± 1
O=C(Br)C(Br)C#CBr → Br.O=C=C(Br)C#CBr: +28 ± 1, 49 ± 1
C#C/C(Br)=C\N(C)O → Br.C#CC#CN(C)O: +32 ± 1, 68 ± 2